Lowest calculated barriers found (gas phase, no zero-point energy; products apart)

Start: CN1OC=C1CCO
  C/N=C(/C=O)CCO   Ea = 80 ± 2 kJ/mol; energy change -233 ± 2 kJ/mol  (ring opening)
  C/N=C(\C=O)CCO   Ea = 103 ± 9 kJ/mol; energy change -223 ± 2 kJ/mol  (ring opening)
  C=C1CON1C.C=O   Ea = 173 ± 2 kJ/mol; energy change 85 ± 2 kJ/mol  (loss of formaldehyde)